Calculated reactions, lowest barriers found (electronic energies, gas phase; products apart; closed-shell steps only; from a machine-learned potential)

reactant: CC1(C)[C@@H](O)[C@@]1(S)C=O
product: CC(C)(C=O)/C(S)=C\O
barrier: 9.4 ± 0.6 kcal/mol
reaction energy: -7.7 ± 0.6 kcal/mol

reactant: CC1(C)[C@@H](O)[C@@]1(S)C=O
product: C=C(C)C(O)/C(S)=C\O
barrier: 30.0 ± 0.6 kcal/mol
reaction energy: 1.9 ± 0.6 kcal/mol

reactant: CC1(C)[C@@H](O)[C@@]1(S)C=O
product: CC(C)C(O)C(S)=C=O
barrier: 46.5 ± 0.7 kcal/mol
reaction energy: -4.7 ± 0.6 kcal/mol

reactant: CC1(C)[C@@H](O)[C@@]1(S)C=O
product: CC(C)(C=O)[C@@H]1S[C@@H]1O
barrier: 54.1 ± 0.6 kcal/mol
reaction energy: -8.4 ± 0.7 kcal/mol


reactant: CC1O/C(=C/Br)C(F)=C=C1S
product: CC1O/C(=C/Br)C(F)=CC1=S
barrier: 22.8 ± 0.8 kcal/mol
reaction energy: -43.8 ± 0.8 kcal/mol

reactant: CC1O/C(=C/Br)C(F)=C=C1S
product: CC1[O+]=C(CBr)C(F)=C=C1[S-]
barrier: 35.1 ± 0.9 kcal/mol
reaction energy: 6.1 ± 2.1 kcal/mol

reactant: CC1O/C(=C/Br)C(F)=C=C1S
product: CC=O.FC(=C=CBr)C#CS
barrier: 52.0 ± 0.8 kcal/mol
reaction energy: 23.1 ± 0.8 kcal/mol


reactant: C[C@@H]1CS[C@@H]1C
product: C/C=C\C.C=S
barrier: 56.1 ± 2.0 kcal/mol
reaction energy: 30.6 ± 0.4 kcal/mol

reactant: C[C@@H]1CS[C@@H]1C
product: C=CC.CC=S
barrier: 59.6 ± 2.0 kcal/mol
reaction energy: 25.8 ± 0.5 kcal/mol


reactant: CC1OCC=C1/N=C\[SiH3]
product: C[C@@H]1OC[C@H]2C1=N[C@H]2[SiH3]
barrier: 39.3 ± 0.6 kcal/mol
reaction energy: 16.2 ± 0.6 kcal/mol

reactant: CC1OCC=C1/N=C\[SiH3]
product: C=COCC=C=NC[SiH3]
barrier: 58.3 ± 0.6 kcal/mol
reaction energy: 23.6 ± 0.6 kcal/mol

reactant: CC1OCC=C1/N=C\[SiH3]
product: CC1OCC/C1=N/C=[SiH2]
barrier: 58.5 ± 0.7 kcal/mol
reaction energy: 14.1 ± 0.6 kcal/mol

reactant: CC1OCC=C1/N=C\[SiH3]
product: C=CC(=C\CO)/N=C\[SiH3]
barrier: 68.7 ± 0.6 kcal/mol
reaction energy: 10.5 ± 0.6 kcal/mol


reactant: CS[C@@]12CN1O[C@@H](O)[C@@H]2F
product: CS[C@@]1([C@@H](F)C=O)CN1O
barrier: 45.1 ± 0.7 kcal/mol
reaction energy: 11.5 ± 0.7 kcal/mol

reactant: CS[C@@]12CN1O[C@@H](O)[C@@H]2F
product: CS[C@@]1([C@@H](F)C(O)O)C=N1
barrier: 67.0 ± 0.7 kcal/mol
reaction energy: -13.8 ± 0.7 kcal/mol

reactant: CS[C@@]12CN1O[C@@H](O)[C@@H]2F
product: CSC12C=C(O)ON1C2.F
barrier: 76.2 ± 0.7 kcal/mol
reaction energy: 11.7 ± 0.7 kcal/mol

reactant: CS[C@@]12CN1O[C@@H](O)[C@@H]2F
product: CSC12CN1OC=C2F.O
barrier: 77.6 ± 0.7 kcal/mol
reaction energy: 24.3 ± 0.7 kcal/mol

reactant: CS[C@@]12CN1O[C@@H](O)[C@@H]2F
product: CSC1(/C(F)=C/O)CN1O
barrier: 93.8 ± 0.7 kcal/mol
reaction energy: 17.3 ± 0.7 kcal/mol


reactant: CCOC(C)=C=C=S
product: C=C.CC(=O)C=C=S
barrier: 45.9 ± 0.6 kcal/mol
reaction energy: 4.6 ± 0.6 kcal/mol

reactant: CCOC(C)=C=C=S
product: CC#CC=S.CC=O
barrier: 57.7 ± 0.6 kcal/mol
reaction energy: 19.6 ± 0.6 kcal/mol

reactant: CCOC(C)=C=C=S
product: C=C(C#CS)OCC
barrier: 59.0 ± 0.6 kcal/mol
reaction energy: 15.9 ± 0.6 kcal/mol

reactant: CCOC(C)=C=C=S
product: C=C.CC(O)=C=C=S
barrier: 70.0 ± 0.6 kcal/mol
reaction energy: 19.9 ± 0.6 kcal/mol


reactant: CC[C@@]1(CO)CNC[C@@H]1C
product: CCC1(CO)C[NH2+]C[C-]1C
barrier: 81.9 ± 0.7 kcal/mol
reaction energy: 72.7 ± 0.7 kcal/mol

reactant: CC[C@@]1(CO)CNC[C@@H]1C
product: C=O.CC[C@H]1CNC[C@@H]1C
barrier: 96.2 ± 0.7 kcal/mol
reaction energy: 21.1 ± 0.7 kcal/mol

reactant: CC[C@@]1(CO)CNC[C@@H]1C
product: C=NC[C@H](C)[C@H](CC)CO
barrier: 108.9 ± 0.7 kcal/mol
reaction energy: 16.3 ± 0.7 kcal/mol


reactant: C=NC1=CCNC=C1
product: C=NC1=CC=NCC1
barrier: 47.2 ± 0.6 kcal/mol
reaction energy: -3.1 ± 0.6 kcal/mol

reactant: C=NC1=CCNC=C1
product: C=NC1=C[CH-][NH+]=CC1
barrier: 49.1 ± 0.6 kcal/mol
reaction energy: 20.3 ± 0.6 kcal/mol

reactant: C=NC1=CCNC=C1
product: C=NC1=CCN2CC12
barrier: 68.7 ± 0.6 kcal/mol
reaction energy: 19.5 ± 0.6 kcal/mol

reactant: C=NC1=CCNC=C1
product: C/N=C1\C2=CNCC21
barrier: 80.4 ± 2.1 kcal/mol
reaction energy: 51.9 ± 0.6 kcal/mol

reactant: C=NC1=CCNC=C1
product: C#N.C1=CCNCC=1
barrier: 94.5 ± 0.6 kcal/mol
reaction energy: 50.2 ± 0.6 kcal/mol